Isomers, calculated energies in kcal/mol (gas phase, electronic energies; best shapes found; from a machine-learned potential)

C[C@@H]1C[C@H](C)[C@H](C)[C@@]1(O)Cl < CC[C@]1(Cl)O[C@H](C)C[C@H]1C < CCC(=O)[C@H](C)C[C@H](C)Cl < C/C=C/[C@@H](C)[C@](O)(Cl)CC
0.0, 2.3 ± 0.7, 4.5 ± 0.7, 14.1 ± 0.7

---

C=C1C[C@@H](F)N(C#CC)[C@@H]1C < C=CC(=C)CC(F)N=C=CC < C=C1[CH-]C(F)[NH+](C#CC)C1C
0.0, 4.3 ± 0.8, 61.1 ± 0.8

---

CCC1=CC=COC1(C)Cl < CCC1=C(C)OC(Cl)C=C1 < C/C=C1\C=CCOC1(C)Cl < CCC1=C(Cl)OC(C)C=C1 < CCC(/C=C\C=O)=C(\C)Cl
0.0, 1.0 ± 0.7, 4.8 ± 0.7, 6.8 ± 0.7, 13.6 ± 0.7

---

CC(=O)CCCl < C/C(O)=C/CCl < C/C(O)=C\CCl < C=C(O)CCCl < CC1(Cl)CCO1 < C[C@@]1(O)C[C@H]1Cl
0.0, 9.3 ± 0.4, 10.8 ± 0.4, 11.4 ± 0.4, 19.5 ± 0.4, 23.2 ± 0.4

---

CCC(CF)CN[SiH2]O < CCC(C)CNO[SiH2]F < CCC(CF)NCO[SiH3] < CCC(F)CCNO[SiH3] < CCC(CF)CNO[SiH3] < CCC(CF)C[NH2+]O[SiH2-]
0.0, 14.1 ± 0.6, 40.5 ± 0.6, 66.8 ± 0.6, 70.1 ± 0.6, 117.9 ± 0.6

---

Nc1ccc(CC(=O)CF)cc1 < NC1=C[C@@H]2C(=CC1)CC(=O)[C@@H]2F < NC1=CC/C(=C\C(=O)CF)C=C1 < N=C1C=CC(CC(=O)CF)=CC1 < NC1C=CC(=CC(=O)CF)C=C1
0.0, 18.0 ± 0.9, 26.1 ± 0.8, 27.7 ± 0.8, 30.2 ± 0.8